Isomers by computed energy, kcal/mol (gas phase, no zero-point energy; best shapes found; machine-learned potential, ±0.5 kcal/mol)

isomer,energy
COC(=O)C[C@H]1C[C@@H](O)OC1=O,0.0
COC(=O)CC(CC=O)C(=O)O,6.6
COC(=O)CC(C)C(=O)OC=O,8.5
CO[C@]1(O)C[C@H](CC=O)C(=O)O1,17.5
COC(=O)CC1C=COC1(O)O,18.6
COC(=O)CC1=C(O)OC(O)C1,23.1
COC(=O)CC(CC=O)=C(O)O,25.9
CO/C(O)=C/C(CC=O)C(=O)O,32.9
COC1(O)CC(CC=O)=C(O)O1,39.2
COC1=CC(CC=O)C(O)(O)O1,40.2

---

isomer,energy
C/C=C1\OC1(C)/C=N/O,0.0
CC#CO/C(C)=C/NO,29.5
C=C=C1OC1(C)CNO,31.5

---

isomer,energy
C#C/C(CC)=C(\C)C(=N)N,0.0
C#CC1(C(C)C(=N)N)CC1,9.4
C#CC1(C(C)=C(N)N)CC1,18.4

---

isomer,energy
CBNCCCl,0.0
BNC(C)CCl,8.1
C[BH2-]/[NH+]=C/CCl,36.3
C[NH+]1[BH2-]C1CCl,37.2

---

isomer,energy
C=C(C)/C(C)=C(\F)Cl,0.0
C=C=C(C)C(C)(F)Cl,6.7
C=C=C(C)C(F)CCl,11.7
CC1=C(CF)C1(C)Cl,22.9

---

isomer,energy
CC(C=C=CO)C(=O)F,0.0
C#CC(O)O/C(F)=C\C,31.4
C=C1OC1O/C(F)=C\C,36.0